Computed activation energies (gas phase, electronic energies; relative to separate molecules)

reaction, barrier (eV)
C#N.CC(=O)Nc1ccc(C(F)(F)F)cc1 >> CC(=O)N[C@@]12C=C[C@@](C(F)(F)F)(C=C1)C=N2  1.85 ± 0.05
C#N.CC(=O)Nc1ccc(C(F)(F)F)cc1 >> CC(=O)/N=C1\C=CC(C(F)(F)F)=CC1C=N  1.90 ± 0.05
C#N.CC(=O)Nc1ccc(C(F)(F)F)cc1 >> C=C(Nc1ccc(C(F)(F)F)cc1)OC=N  1.97 ± 0.05
C#CNC(C)=O.C#N >> C=NC=C=NC(C)=O  1.81 ± 0.02
C#CNC(C)=O.C#N >> C#C/N=C(/C)OC=N  1.97 ± 0.03
C#CCCC(N)=O.C#N >> C#CCCC(=N)OC=N  1.25 ± 0.03
C#CCCC(N)=O.C#N >> N=CC=C=CCC(N)=O  1.55 ± 0.03
C#CCCC(N)=O.C#N >> C=NC=C=CCC(N)=O  1.88 ± 0.03
C#CCCC(N)=O.C#N >> NC(=O)CC1C=CN=C1  3.96 ± 0.03
C#N.NC(=O)CC(=O)O >> N=COC(=O)CC(N)=O  1.03 ± 0.03
C#N.NC(=O)CC(=O)O >> N=COC(=N)CC(=O)O  1.30 ± 0.03
C#N.NC(=O)CC(=O)O >> N=CNC(=O)CC(=O)O  2.99 ± 0.03
C#N.CC#CCC(N)=O >> CC#CCC(=N)OC=N  1.26 ± 0.03
C#N.CC#CCC(N)=O >> C=C=C(C=N)CC(N)=O  1.51 ± 0.03
C#N.CC#CCC(N)=O >> CC#CCC(=O)NC=N  2.98 ± 0.03
CSNC(C)=O.F >> CSNC(C)(O)F  1.14 ± 0.02
CSNC(C)=O.F >> CC(=O)F.CSN  1.47 ± 0.02
F.NC(=O)CS >> NC(O)(F)CS  0.99 ± 0.02
F.NC(=O)CS >> N.O=C(F)CS  1.23 ± 0.02
F.NC(=O)CS >> CS.NC(=O)F  3.18 ± 0.02
CN(C)CC(N)=O.F >> CN(C)CC(N)(O)F  1.00 ± 0.02
CN(C)CC(N)=O.F >> CN(C)CC(=O)F.N  1.63 ± 0.02